Addition: 6 computed examples (gas phase, electronic energies; relative to separate molecules; closed-shell steps only; from a machine-learned potential, ±0.8 kcal/mol)

(barrier, reaction energy; kcal/mol)
NCCC(=O)Cl.O=C=CC=S>>NC/C=C(/Cl)OC(=O)CC=S  45.3  -3.2
C1CN2CC1C2.N#CC1=C[SiH2]1>>N=C=C1[SiH2][C@H]1[C@H]1CC2CN1C2  89.5  -3.8
C/N=C(/N)O.F/C=C/C(S)N1OS1>>C=N[C@](N)(O)[C@H](F)C[C@@H](S)N1OS1  43.9  -14.7
C=C=C=NCCl.C[C@H](O)[C@@H](S)Cl>>C=C/C(=N/CCl)S[C@@H](Cl)[C@H](C)O  25.2  -43.4
C#CC1CC=N1.O=CNC(=O)F>>C#C[C@H]1C=CN1[C@H](O)NC(=O)F  42.5  0.2
C#CC=S.C[C@H]1O[Si@@]1(N)O>>C[C@H]1O[Si@@]1(N)OC=C=CS  37.8  -11.3